Loss of water, calculated barrier and reaction energy (gas phase, no zero-point energy; products apart; closed-shell steps only)

(barrier, reaction energy; eV)
CC(C)(N)C(C)(O)O>>CC(=O)C(C)(C)N.O  1.51 ± 0.02  0.51 ± 0.02
CC(O)(O)C1(Cl)CC1>>CC(=O)C1(Cl)CC1.O  1.85 ± 0.02  0.27 ± 0.02
C=C(O)O>>C=C=O.O  2.07 ± 0.01  0.45 ± 0.01
CC[C@](N)(O)[C@H](C)N>>CCC(=N)C(C)N.O  2.24 ± 0.02  0.54 ± 0.02
COC(C)(O)NOCN>>CO/C(C)=N\OCN.O  2.36 ± 0.03  0.33 ± 0.03
O=C(O)C(CP)NO>>N=C(CP)C(=O)O.O  2.54 ± 0.02  -1.21 ± 0.02
C=C=CC(N)O>>C#C/C=C/N.O  2.73 ± 0.02  0.46 ± 0.02
CCCN(O)PCC>>CC/C=N\PCC.O  2.87 ± 0.02  -1.08 ± 0.02
CC(P)OC(C)(C)O>>C=C(C)OC(C)P.O  2.87 ± 0.02  0.76 ± 0.02
CC(O)(O)C1(Cl)CC1>>C=C(O)C1(Cl)CC1.O  2.99 ± 0.02  0.89 ± 0.02
C[C@H]1CC[C@@H](C)[C@](C)(O)[SiH2]1>>C=C1[SiH2][C@@H](C)CC[C@H]1C.O  3.02 ± 0.03  0.43 ± 0.03
N#CO[C@]1(Cl)C[C@H](O)CS1>>N#COC1(Cl)CC=CS1.O  3.03 ± 0.03  0.52 ± 0.03
CC[C@]1(O)C(=S)[C@H]2C=C2[C@H]1N>>C/C=C1/C(=S)[C@H]2C=C2[C@H]1N.O  3.16 ± 0.03  0.52 ± 0.03
CNC1CC1(O)O>>CNC1C=C1O.O  3.63 ± 0.02  1.77 ± 0.02
C=C(O)O>>C#CO.O  3.92 ± 0.01  1.91 ± 0.01